[1,3] hydrogen shift: 6 computed examples (gas phase, no zero-point energy; closed-shell steps only; from a machine-learned potential, ±0.02 eV)

barrier, reaction energy in eV
CC#CC[SH+]COC → CC#CCSC[OH+]C: 0.98, -0.19
SCNOCS → [S-]C[NH2+]OCS: 1.66, 1.15
O=C1CN=CCN1 → OC1=NCC=NC1: 1.87, 0.34
C=C(N)NCCF → CC(=N)NCCF: 2.45, -0.48
C=C1NC1=C=C=O → C=C1N=C1C=C=O: 2.62, -0.80
C/N=C1/COCO1 → CNC1=COCO1: 3.35, 0.61